Loss of nitrogen: 10 computed examples (electronic energies, gas phase; products apart; closed-shell steps only)

(barrier, reaction energy; kcal/mol)
CC(=O)C(C)(F)N=N | C/C(O)=C(/C)F.N#N | 11.7 ± 0.6 | -40.6 ± 0.6
[N-]=[N+]=NC(=O)c1ccc(C=O)cc1 | N#N.O=C=Nc1ccc(C=O)cc1 | 31.6 ± 0.9 | -52.6 ± 0.9
C=Cc1ccc(C(=O)N=[N+]=[N-])cc1 | C=Cc1ccc(N=C=O)cc1.N#N | 31.8 ± 0.9 | -52.9 ± 0.9
Cc1ccc(C(=O)N=[N+]=[N-])cc1 | Cc1ccc(N=C=O)cc1.N#N | 31.8 ± 0.8 | -51.1 ± 0.8
CC(=O)Oc1ccc(C(=O)N=[N+]=[N-])cc1 | CC(=O)Oc1ccc(N=C=O)cc1.N#N | 32.0 ± 1.1 | -51.0 ± 1.1
CC(=O)Nc1ccc(C(=O)N=[N+]=[N-])cc1 | CC(=O)Nc1ccc(N=C=O)cc1.N#N | 32.0 ± 1.1 | -51.9 ± 1.1
[N-]=[N+]=NC(=O)c1ccc(O)cc1 | N#N.O=C=Nc1ccc(O)cc1 | 32.1 ± 0.9 | -49.7 ± 0.8
N=N[C@@H]1C[C@@H]1F | C/C=C\F.N#N | 49.7 ± 0.5 | -64.6 ± 0.4
C/C=C(\N=N)C(C)C(=O)P | C/C=C\C(C)C(=O)P.N#N | 70.8 ± 0.7 | -49.0 ± 0.7
C=C1CC(N)=C1N=N | C=C1C=C(N)C1.N#N | 80.2 ± 0.6 | -45.6 ± 0.6